Computed reactant, transition state and product (gas phase, no zero-point energy; ±3 kJ/mol)

C=NC(C)(C)[C@H]1O[C@@H]2O[C@@H]21 → C=NC(C)(C)C1OCC1=O

Reactant (Å):
C 2.1 1.6 0.6
N 0.9 1.7 0.2
C -0.0 0.5 0.4
C -1.3 1.0 1.0
C 0.5 -0.7 1.2
C -0.4 0.1 -1.1
O 0.8 -0.5 -1.7
C 0.0 -1.7 -1.9
O -1.1 -1.4 -2.7
C -1.2 -1.2 -1.3
H 2.5 0.7 1.0
H 2.7 2.5 0.5
H -1.1 1.4 2.0
H -2.1 0.3 1.0
H -1.7 1.9 0.4
H 0.8 -0.3 2.2
H 1.4 -1.1 0.7
H -0.3 -1.4 1.3
H -0.7 1.0 -1.6
H 0.5 -2.6 -2.0
H -2.0 -1.6 -0.7

Transition state (Å), 155 kJ/mol above it:
C 2.0 1.7 0.8
N 0.9 1.6 0.2
C -0.0 0.5 0.3
C -1.4 1.1 0.7
C 0.4 -0.6 1.3
C -0.2 -0.0 -1.1
O 1.0 -0.8 -1.6
C 0.2 -1.7 -2.1
O -2.2 -1.2 -2.2
C -1.1 -1.3 -1.5
H 2.3 0.9 1.5
H 2.6 2.5 0.7
H -1.3 1.5 1.7
H -2.1 0.3 0.7
H -1.7 1.9 0.0
H 0.5 -0.2 2.3
H 1.3 -1.1 1.0
H -0.4 -1.3 1.4
H -0.3 0.7 -1.8
H 0.6 -2.5 -2.7
H -1.1 -1.9 -0.5

Product (Å), at -117 kJ/mol:
C 1.9 1.6 0.9
N 0.9 1.7 0.2
C -0.1 0.6 0.3
C -1.5 1.3 0.5
C 0.1 -0.5 1.3
C -0.1 0.0 -1.1
O 1.1 -0.8 -1.4
C 0.3 -2.0 -1.7
O -2.1 -1.5 -1.3
C -1.0 -1.2 -1.4
H 2.2 0.7 1.6
H 2.7 2.4 0.9
H -1.5 1.8 1.4
H -2.3 0.6 0.4
H -1.6 2.1 -0.3
H 0.1 -0.0 2.3
H 1.0 -1.0 1.1
H -0.8 -1.2 1.3
H -0.2 0.8 -1.9
H 0.4 -2.3 -2.7
H 0.6 -2.8 -1.0

Bond lengths, start to saddle to product (Å; atoms in order): C8–O9 1.41, 2.48, 2.52; C10–H21 1.08, 1.13, 2.22; C8–H21 2.33, 2.05, 1.09